Isomers, calculated energies in kcal/mol (gas phase, no zero-point energy; best shapes found; machine-learned potential, ±0.6 kcal/mol)

| isomer | energy |
|---|---|
| C/C(=N\C(=O)O)C(C)C | 0.0 |
| C=C(N=C(O)O)C(C)C | 14.6 |
| C[C@@H]1C[C@]1(C)N=C(O)O | 24.3 |

---

| isomer | energy |
|---|---|
| C=NC(N)(F)CSC | 0.0 |
| C=NC(N)(CF)SC | 10.5 |
| C=NC([NH3+])([CH-]F)SC | 78.1 |